Isomers by computed energy, kJ/mol (electronic energies, gas phase; best shapes found)

C=CC(=C)C#CS < C=C1C(=C=S)C1C < C#CC(C)C#CS
0, 47 ± 2, 82 ± 2

---

CC1(C)NSCC1=S < CC1(C)NSC=C1S < CC1(C)N=[S+][CH-]C1S
0, 9 ± 2, 88 ± 2

---

C/C=C(\N)C(=S)CC < C/C=C(\S)C(=N)CC < CCC(=N)C(=S)CC < CC/C(N)=C1\SC1C < CCNC(=C=S)CC
0, 8 ± 2, 9 ± 2, 56 ± 2, 90 ± 2

---

C=C1[C@H](Br)[C@@H]2C[C@H]12 < C=CCC=C=CBr < BrC=C=CC1CC1 < C#CC(Br)C1CC1 < Br[C@H]1C2=CCC[C@H]21
0, 22 ± 2, 41 ± 2, 44 ± 2, 74 ± 2

---

CC(Cl)SC/C(N)=N/S < CC(Cl)S/C=C(\N)NS < CC(/C=C(\N)NS)SCl < CC(Cl)S/C=C(\[NH3+])[N-]S
0, 36 ± 3, 43 ± 3, 174 ± 3

---

C/C=N/OC(=N)C(O)OC < C/C=N/OC(N)(C=O)OC < CO/C(N)=C/OC(C)N=O
0, 15 ± 3, 133 ± 3

---

C1=NN=C2CCCC2S1 < C1CC2=C(C1)SCN=N2 < C=N/N=C1/CCCC1=S < [CH-]1N=NC2CCCC2=[S+]1
0, 32 ± 3, 80 ± 3, 112 ± 3

---

C=C(C)C(O)(C#CC)CC < C=C(C)C1(CC)O/C1=C/C < CC#CC1(CC)OC1(C)C < C=C=C1C(C)(C)C1(O)CC
0, 13 ± 2, 21 ± 2, 68 ± 2

---

C=CC(C)Br < C/C=C\CBr < CC/C=C/Br
0, 4 ± 1, 10 ± 1

---

C=C1CC(=O)OC=C1N < C=C1C=C(O)OC=C1N < C=C1C=C(O)OCC1=N < C=C1[C@H]2C(=O)OC[C@@]12N < C=C1C[C@]2(O)O[C@@H]2C1=N < C=C(C=C=O)/C(N)=C\O < Cc1cc(O)[o+][cH-]c1=N
0, 47 ± 3, 64 ± 3, 96 ± 3, 110 ± 3, 132 ± 3, 138 ± 3